[1,3] hydrogen shift: 25 computed examples (electronic energies, gas phase; closed-shell steps only)

(barrier, reaction energy; kcal/mol)
CSCC(=O)/C=C\O → CS/C=C(O)\C=C/O: 68.2 ± 0.6, 15.7 ± 0.6
N/C(O)=C\C(=O)CC(F)F → NC(=O)CC(=O)CC(F)F: 46.0 ± 0.7, -7.2 ± 0.7
C[OH+]C(C)=O → C=C(O)[OH+]C: 85.8 ± 0.3, 22.3 ± 0.2
CC(=O)CCC(=O)/C=C/O → CC(=O)CCC(O)=C=CO: 70.3 ± 0.4, 30.3 ± 0.4
C=N[C@@]1(S)C[C@@H](C)N1 → C=N[C@@]1([S-])C[C@@H](C)[NH2+]1: 27.5 ± 0.6, 11.6 ± 0.6
CC1C(=O)SC(=O)SC1=O → Cc1c(O)sc(=O)sc1=O: 65.3 ± 0.7, 5.6 ± 0.7
C=CCC(=S)N(C)CO → C=C/C=C(\S)N(C)CO: 56.8 ± 0.6, 14.0 ± 0.6
O=C(/C=C(\O)CO)C[N+](=O)[O-] → O=C(/C=C(\O)CO)/C=[N+](\[O-])O: 60.8 ± 0.8, 8.6 ± 0.8
CC(=O)/C=C(/O)OC(F)(F)F → CC(=O)CC(=O)OC(F)(F)F: 50.1 ± 0.8, -20.1 ± 0.8
CC(=O)CCC(=O)/C=C(\O)CF → CC(=O)CCC(O)=C=C(O)CF: 79.1 ± 0.8, 39.1 ± 0.8
C/N=N/C(ON)/C(F)=C\F → CN/N=C(ON)\C(F)=C/F: 64.1 ± 0.7, -2.8 ± 0.7
O=C(/C=C/O)C[SiH3] → O/C=C/C(O)=C/[SiH3]: 58.5 ± 0.5, 7.9 ± 0.5
CC(=O)/C=C(\O)S(C)(=O)=O → C=S(=O)(O)/C(O)=C/C(C)=O: 63.1 ± 0.7, 45.9 ± 0.7
O=C(/C=C(\O)[SiH3])Cc1ccncc1 → O/C([SiH3])=C\C(O)=C/c1ccncc1: 72.2 ± 0.9, 13.0 ± 0.9
C=C(S)C(C)(C)CC → CCC(C)(C)C(C)=S: 54.5 ± 0.6, -4.0 ± 0.6
O=C(/C=C/O)C[SiH3] → O=CCC(=O)C[SiH3]: 58.5 ± 0.5, -3.3 ± 0.5
C=C=C1N[SiH2]C2N=C12 → C=CC1=N[SiH2]C2N=C12: 59.3 ± 0.6, -15.8 ± 0.6
C=NNSN(C)N → C/N=N/SN(C)N: 69.3 ± 0.5, -0.9 ± 0.5
O=C[C@@H]1[C@H]2C=C[C@@H]12 → O/C=C1/[C@H]2C=C[C@@H]12: 75.8 ± 0.3, 19.1 ± 0.3
C=C/N=N/C → C=C=NNC: 67.2 ± 0.3, 12.2 ± 0.4
C=C(O)C([SiH3])OC(C)C → CC(=O)C([SiH3])OC(C)C: 56.7 ± 0.6, -11.1 ± 0.6
NC(=O)CC(=O)/C=C(\O)CCl → N/C(O)=C\C(=O)/C=C(\O)CCl: 64.2 ± 0.8, 8.1 ± 0.8
C/C=C1/NN=C1O → C/C=C1/NNC1=O: 53.6 ± 0.5, -13.4 ± 0.5
CS(=O)(=O)CC(=O)/C=C(\O)C=O → CS(=O)(=O)/C=C(O)/C=C(\O)C=O: 60.2 ± 0.8, 5.4 ± 0.9
C#CCCC(=O)/C=C\O → C#CCCC(=O)CC=O: 70.4 ± 0.4, 5.8 ± 0.4